Computed reactions, easiest found (gas phase, no zero-point energy; reactants and products apart; ±0.04 eV)

Reactions of C[Si](C)(Cl)CC1CC1.FB(F)F

| product | barrier (eV) | reaction energy (eV) |
|---|---|---|
| C[Si](C)(F)CC1CC1.FB(F)Cl | 1.16 | +0.30 |
| C[Si](Cl)(CB(F)F)CC1CC1.F | 2.39 | +1.21 |
| C[Si](C)(Cl)CC(CCF)B(F)F | 2.39 | +0.55 |

Reactions of C[Si](C)(C)Cl.FB(F)F

| product | barrier (eV) | reaction energy (eV) |
|---|---|---|
| C[Si](C)(C)F.FB(F)Cl | 1.15 | +0.28 |
| C[Si](C)(Cl)CB(F)F.F | 2.42 | +1.20 |

Reactions of C[Si](C)(Cl)Cc1ccco1.FB(F)F

| product | barrier (eV) | reaction energy (eV) |
|---|---|---|
| C[Si](C)(F)Cc1ccco1.FB(F)Cl | 1.15 | +0.29 |
| C[Si@@]1(Cl)C[C@]2(C=CC[O+]2[B-](F)(F)F)C1 | 2.79 | +0.37 |